Calculated start, saddle point and product (gas phase, electronic energies; ±1.7 kJ/mol)

O=C(O)CC1C=CCC=C1 → C=C(O)OC1C=CC=CC1 ([3,3] sigmatropic shift)

Reactant (Å):
C 0.8 1.6 0.4
C -0.4 1.2 0.6
C -1.1 0.2 -0.2
C -0.3 -0.1 -1.5
C 0.9 0.3 -1.8
C 1.6 1.3 -0.9
C -1.5 -1.1 0.5
C -0.3 -1.8 1.1
O 0.5 -2.4 0.5
O -0.2 -1.5 2.4
H 1.3 2.3 1.0
H -0.9 1.5 1.5
H -2.1 0.7 -0.6
H -0.8 -0.8 -2.2
H 1.4 0.0 -2.7
H 1.9 2.2 -1.4
H 2.6 0.8 -0.6
H -2.2 -0.8 1.3
H -2.0 -1.8 -0.1
H 0.6 -2.0 2.7

Transition state (Å), 225 kJ/mol above it:
C 0.7 1.6 0.5
C -0.7 1.5 0.5
C -1.3 0.7 -0.5
C -0.6 0.1 -1.5
C 0.8 -0.1 -1.3
C 1.5 0.9 -0.5
C -1.5 -1.6 0.7
C -0.1 -1.5 0.8
O 0.7 -1.7 -0.2
O 0.4 -1.2 2.0
H 1.2 2.2 1.3
H -1.3 2.0 1.2
H -2.4 0.7 -0.6
H -1.1 -0.5 -2.3
H 1.4 -0.6 -2.1
H 2.0 1.6 -1.2
H 2.4 0.4 0.0
H -2.1 -1.4 1.6
H -1.9 -2.0 -0.2
H 1.4 -1.2 1.9

Product (Å), at 153 kJ/mol:
C 0.5 1.6 0.6
C -0.8 1.7 0.3
C -1.4 1.0 -0.8
C -0.7 0.1 -1.5
C 0.7 -0.3 -1.1
C 1.4 0.9 -0.3
C -1.2 -1.9 1.0
C 0.1 -1.6 0.8
O 0.7 -1.5 -0.4
O 0.9 -1.3 1.9
H 0.9 2.1 1.5
H -1.5 2.3 1.0
H -2.4 1.2 -1.1
H -1.1 -0.4 -2.3
H 1.3 -0.5 -2.0
H 1.8 1.6 -1.1
H 2.3 0.5 0.2
H -1.6 -2.0 2.0
H -1.8 -2.1 0.1
H 1.8 -1.4 1.6

Bond lengths, start to saddle to product (Å; atoms in order): C3–C7 1.55, 2.59, 3.49; C5–O9 3.62, 1.96, 1.46